Isomers by computed energy, kcal/mol (gas phase, no zero-point energy; best shapes found; from a machine-learned potential, ±0.6 kcal/mol)

CCN(C)C(=N)C=N  0.0
C=NC(=N)N(C)CC  1.9
C=C(N=N)N(C)CC  32.3
CCN(C)C1=NNC1  32.4
CCN(C)C12CN1N2  61.3
CCN(C)C12[CH-]N1[NH2+]2  119.1

CN1C(=O)C=CCC1(C)Br  0.0
CNC(C)(Br)CC=C=C=O  51.0
CN1C(O)=C=CCC1(C)Br  57.0